Isomers by computed energy, kcal/mol (electronic energies, gas phase; best shapes found)

isomer,energy
COC1CC=CCC1,0.0
CCC1CC=C1OC,21.3 ± 0.3
C=C1CCC1(C)OC,22.6 ± 0.3
CO[C@]12CC[C@H]1CC2,28.7 ± 0.3

isomer,energy
C=C[C@]12SC[C@H](CC1=O)[C@@H]2C,0.0
C[C@@H]1c2ccoc2C[C@H]1CS,8.4 ± 0.8
C=C=C1C(=O)C[C@@H](CS)[C@@H]1C,24.9 ± 0.8
C=C=C(C=O)C(C)C(=C)CS,46.3 ± 0.8
C=CC(CS)CC(=O)C#CC,46.6 ± 0.8
C=C=C=C(C)C(CS)CC=O,56.4 ± 0.8

isomer,energy
CC1=NN[C]C1Cl,0.0
C[C@@H]1N2C(=N)[C@]12Cl,4.0 ± 0.5
CC1C(Cl)=C2NN21,69.0 ± 0.5
CC1=C(Cl)[C-]2[NH2+]N12,71.9 ± 0.5

isomer,energy
C=NPC(=O)Br,0.0
O=C(Br)P1CN1,0.6 ± 0.4
C=[NH+]/P=C(\[O-])Br,2.9 ± 0.4
C=[NH+]/P=C(/[O-])Br,4.2 ± 0.4
N=C/P=C(\O)Br,17.4 ± 0.4

isomer,energy
C=C(C/C=C/CF)c1ccco1,0.0
FC/C=C/[C@@H]1C[C@H]1c1ccco1,7.7 ± 0.8
CC(C=C=CCF)c1ccco1,14.1 ± 0.8

isomer,energy
CO/N=C(/C=C=S)CC#N,0.0
CO/N=C(/C#CS)CC#N,15.8 ± 0.7
CONC(=C=C=S)CC#N,17.4 ± 0.7
C=C=NC(=S)C=C=NOC,39.0 ± 0.7

isomer,energy
CCC(C#N)NN,0.0
CCC1NN=C1N,12.5 ± 0.5
CCC1NNC1=N,14.0 ± 0.5
CCC(=C=N)NN,28.5 ± 0.5

isomer,energy
FC(F)C/C=C\CC=S,0.0
CC(C=S)/C=C/C(F)F,0.6 ± 0.6
FC(F)/C=C/[C@@H]1C[C@@H]1S,7.3 ± 0.6

isomer,energy
N=CCC(Cl)=C=O,0.0
C=C(Cl)C1=CNO1,46.6 ± 0.5
ClC1=C2ONC2C1,88.9 ± 0.5

isomer,energy
C=C(O)/[N+]([S-])=C(/O)CSSC,0.0
C=C(O)/C(CSSC)=N\SO,7.9 ± 2.1
C=C(O)C(O)(CSSC)N=S,22.2 ± 2.1
C=C([O-])C(O)(CSSC)[NH+]=S,34.4 ± 2.2
C=C(O)C(O)(/C=[S+]/SC)N[S-],35.7 ± 2.1